Loss of ethylene, calculated barrier and reaction energy (electronic energies, gas phase; products apart; closed-shell steps only; machine-learned potential)

(barrier, reaction energy; kcal/mol)
CCC(C)(C)[Si](C)(C)CO | C=C.CC(C)[Si](C)(C)CO | 107 ± 1 | 25 ± 1
CC/C(C)=C\C([SiH3])CC | C=C.CCC(C)/C=C/[SiH3] | 60 ± 1 | 27 ± 1
CCOC(S)(CN)CN | C=C.NCC(O)(S)CN | 70 ± 1 | 16 ± 1
CCOC1=CNCC1 | C=C.O=C1CCNC1 | 47 ± 1 | 8 ± 1
CCSC(=S)C(=O)OC | C=C.COC(=O)C(=S)S | 49 ± 1 | 28 ± 1
CCO/C(CC)=C(/C)O | C=C.CCC(=O)C(C)O | 53 ± 1 | 8 ± 1
CCCC(C)(C)/C=C(\C)N | C/C(N)=C\C(C)(C)C.C=C | 95 ± 2 | 25 ± 1
CC(=O)OCCP(C)C | C=C.CC(=O)OP(C)C | 76 ± 1 | 10 ± 1
CCOC(C)=O | C=C.CC(=O)O | 54 ± 1 | 18 ± 1
CCP/C(C(C)=N)=C(\C)F | C=C.CC(=N)C(=P)C(C)F | 55 ± 1 | 29 ± 1